Computed reactions and their energies (gas phase, electronic energies; products in contact; ±0.7 kcal/mol)

# CS(=O)(=O)C(=O)CC(=O)[O-]

| product | reaction energy (kcal/mol) |
|---|---|
| C=C([O-])S(C)(=O)=O.O=C=O | 1.7 |
| CS(=O)[O-].O=C1CC(=O)O1 | 11.4 |
| C=C=O.CS(=O)(=O)C(=O)[O-] | 12.9 |
| CS(=O)(=O)C(=O)/C=C(\[O-])O | -1.0 |
| C=S(=O)(O)C(=O)CC(=O)[O-] | 44.9 |


# O=C([O-])CC(=O)c1ccco1

| product | reaction energy (kcal/mol) |
|---|---|
| C=C([O-])c1ccco1.O=C=O | 16.4 |
| O=C1CC([O-])=C2OC=CC2O1 | 27.7 |
| C=C([O-])OC(=O)c1ccco1 | 21.8 |
| O=C(/C=C(/[O-])O)c1ccco1 | -9.0 |
| O=C1CC(=O)/C(=C\C=C/[O-])O1 | 3.3 |


# O=C([O-])CC(=O)OC(F)(F)F

| product | reaction energy (kcal/mol) |
|---|---|
| C=C([O-])OC(F)(F)F.O=C=O | 10.4 |
| O=C1CC(=O)O1.[O-]C(F)(F)F | 2.9 |
| O=C(F)F.O=C([O-])CC(=O)F | 5.7 |
| O=C(/C=C(/[O-])O)OC(F)(F)F | -8.0 |


# CP(C)C(=O)CC(=O)[O-]

| product | reaction energy (kcal/mol) |
|---|---|
| C=C([O-])P(C)C.O=C=O | 15.3 |
| C=C([O-])OC(=O)P(C)C | 21.0 |
| CP(C)C(=O)/C=C(/[O-])O | -6.6 |
| C=C=O.CP(C)C(=O)[O-] | 21.8 |
| COC(=O)C/C([O-])=P/C | 23.1 |